Easiest reactions found, calculated (gas phase, no zero-point energy; products apart; closed-shell steps only; machine-learned potential)

reaction, barrier, reaction energy (kcal/mol)
CC(=N)C1CNOC1 -> C=NOC/C=C(/C)N | 49.8 ± 0.6 | 5.7 ± 0.6
CC(=N)C1CNOC1 -> CC(=N)C1[CH-]O[NH2+]C1 | 76.5 ± 0.6 | 69.0 ± 0.6
CC(=N)C1CNOC1 -> C=C(CNO)C(C)=N | 78.2 ± 0.6 | 5.9 ± 0.6
CC(=N)C1CNOC1 -> C1CNOC1.CC#N | 101.1 ± 0.6 | 4.8 ± 0.6
C[C@H](F)[C@@H](C(=O)O)[C@@H](C)N -> C[C@H](F)C(=C(O)O)[C@@H](C)N | 49.3 ± 0.7 | 16.6 ± 0.7
C[C@H](F)[C@@H](C(=O)O)[C@@H](C)N -> C[C@H](F)C(=C=O)[C@@H](C)N.O | 77.9 ± 0.7 | 35.8 ± 0.7
CP1C=CC1S -> C/P=C/C=C/S | 20.1 ± 0.4 | -1.0 ± 0.4
CP1C=CC1S -> C/P=C/CC=S | 52.7 ± 2.0 | 4.0 ± 0.4
CP1C=CC1S -> CP1C[C@@H]2S[C@@H]21 | 56.6 ± 0.4 | -3.7 ± 0.4
CP1C=CC1S -> CP1[C@@H]2[C@H](S)[C@@H]21 | 71.8 ± 2.0 | 18.9 ± 0.4
CP1C=CC1S -> C.SC1=CC=P1 | 78.3 ± 0.4 | 42.8 ± 0.4